[R]c1ccc[nH]1 with formic acid (addition): computed barriers for 7 substituents R (gas phase, electronic energies; relative to separate molecules; lowest routes found; ±0.7 kcal/mol)

R = difluoromethyl: FC(F)c1ccc[nH]1.O=CO → O=COC1CC=C(C(F)F)N1

| R | barrier (kcal/mol) | reaction energy (kcal/mol) |
|---|---|---|
| cyclopropyl | 29.2 | 3.3 |
| aminomethyl | 29.7 | 3.7 |
| 2-oxopropyl | 32.2 | 4.3 |
| fluoro | 32.5 | 1.1 |
| difluoromethyl | 34.2 | 5.9 |
| ethyl | 29.7 | 3.4 |
| hydroxymethyl | 31.2 | 5.4 |